Easiest reactions found, calculated (gas phase, electronic energies; from a machine-learned potential, ±0.6 kcal/mol)

CON1CC2=C1C2S

| product | reaction energy (kcal/mol) | barrier (kcal/mol) | kind |
|---|---|---|---|
| CON1[C]/C(=C/S)C1 | -43.0 | 1.4 | ring opening |